Calculated reaction energies (gas phase, electronic energies; machine-learned potential, ±0.03 eV)

Start: O[C@@]12C[C@@H]1C=C/C2=C(/F)Cl

| product | reaction energy (eV) |
|---|---|
| O[C@@]12CC=CC=C1[C@]2(F)Cl | +1.02 |
| OC1=CC=CC/C1=C(/F)Cl | -0.70 |
| O=C1CC=CC/C1=C(/F)Cl | -0.83 |
| C=C(O)/C=C\C=C=C(F)Cl | +0.95 |
| O=C1CCC=C/C1=C(/F)Cl | -1.04 |